[1,3] shift of a group, calculated (gas phase, electronic energies; closed-shell steps only)

barrier, reaction energy in kcal/mol
- CC(CCl)C1=CON1F → C[C@@H](CCl)C1=NO[C@@H]1F: 36.8 ± 0.6, -53.7 ± 0.6
- C#CN1C(=O)[C@@H]2N=C[C@H]1S2 → C#CN1C=CN2SC2C1=O: 41.5 ± 2.2, 14.3 ± 0.7
- C=C(Cl)C1(N)CC1 → NC1=C(Cl)CCC1: 46.3 ± 2.1, -28.9 ± 0.5
- C=[N+](CCOC)[BH-](C)C → CBN(CC)CCOC: 46.7 ± 0.6, -25.3 ± 0.6
- CC(=C=N)C1(C)CC1 → CC1=C(C)C(=N)CC1: 50.5 ± 0.6, -41.4 ± 0.6
- CCCC(C)(N)/N=C/O → CCC/C(C)=N\C(N)O: 57.6 ± 0.7, 3.8 ± 0.6
- COC(=C=NSC)CF → CS/N=C(\C)C(=O)CF: 63.3 ± 2.1, -39.7 ± 0.6
- OCCC#CCCF → C=C=C(CO)CCF: 74.7 ± 0.6, 1.8 ± 0.6
- CCC1=C(Cl)CC(C)C1 → C=C(CC)[C@@]1(Cl)C[C@H]1C: 76.0 ± 2.1, 27.6 ± 0.6
- OCCC#CCCF → C=C=C(CF)CCO: 81.8 ± 0.6, 1.9 ± 0.6